Computed reactions and barriers (gas phase, electronic energies; relative to separate molecules; products in contact; ±0.5 kcal/mol)

reactant: C[S+](C)[CH2-:2].N#C[NH2:1]
product: C[S+](C)[CH3:2].N#C[NH-:1]
bonds: broken N1–H3; formed H3–C2
reaction energy: -14 kcal/mol
barrier: -5 kcal/mol